Calculated reaction path (gas phase, no zero-point energy; ±0.6 kcal/mol)

O=NCC1=C(O)CCC1 → O=C1CCCC12CN2O

18
reactant, positions in Å
O -1.49 0.34 -2.83
N -0.72 -0.55 -2.55
C 0.53 -0.04 -1.91
C 0.28 -0.08 -0.44
C -0.57 0.75 0.20
O -1.32 1.75 -0.32
C -0.68 0.47 1.66
C 0.49 -0.50 1.90
C 0.82 -1.10 0.52
H 1.34 -0.71 -2.19
H 0.71 0.97 -2.28
H -1.33 1.68 -1.28
H -1.65 0.02 1.87
H -0.61 1.38 2.26
H 1.35 0.06 2.26
H 0.26 -1.26 2.64
H 1.89 -1.26 0.39
H 0.33 -2.07 0.37

18
transition state, 15 kcal/mol above the reactant
O -1.52 0.45 -2.34
N -0.61 -0.44 -2.09
C 0.70 0.13 -1.90
C 0.36 -0.03 -0.46
C -0.54 0.83 0.17
O -1.19 1.75 -0.42
C -0.74 0.43 1.60
C 0.43 -0.55 1.86
C 0.79 -1.13 0.47
H 1.49 -0.54 -2.24
H 0.81 1.15 -2.26
H -1.38 1.32 -1.53
H -1.71 -0.07 1.68
H -0.75 1.29 2.27
H 1.28 0.01 2.24
H 0.18 -1.32 2.58
H 1.85 -1.36 0.38
H 0.23 -2.04 0.27

18
product, -2 kcal/mol relative to the reactant
O -1.36 0.28 -2.48
N -0.27 -0.46 -1.96
C 0.93 0.32 -1.73
C 0.11 -0.14 -0.56
C -0.65 0.88 0.20
O -1.15 1.88 -0.27
C -0.70 0.44 1.65
C 0.45 -0.56 1.77
C 0.47 -1.26 0.39
H 1.86 -0.20 -1.94
H 0.88 1.37 -1.97
H -1.41 1.11 -1.96
H -1.67 -0.06 1.79
H -0.66 1.29 2.33
H 1.38 -0.03 1.93
H 0.31 -1.26 2.59
H 1.43 -1.72 0.17
H -0.29 -2.03 0.34

Bond lengths, start to saddle to product (Å; atoms in order): O6–H12 0.97, 1.20, 1.88; O1–H12 2.05, 1.19, 0.97; N2–C4 2.38, 1.94, 1.48


OC1CC=C=NO1 → C=CC#N.O=CO (retro-[4+2] cycloaddition)

12
reactant, positions in Å
O -1.56 -0.24 -1.15
C -0.79 -0.42 0.01
C 0.02 0.92 0.18
C 1.45 0.58 0.46
C 1.77 -0.45 -0.30
N 1.18 -1.35 -0.94
O -0.04 -1.61 -0.05
H -2.01 -1.07 -1.32
H -1.42 -0.58 0.88
H -0.11 1.46 -0.76
H -0.41 1.52 0.98
H 2.01 0.93 1.32

12
transition state, 1 kcal/mol above the reactant
O -1.61 -0.23 -1.12
C -0.81 -0.43 0.02
C 0.03 0.93 0.18
C 1.43 0.58 0.47
C 1.78 -0.43 -0.33
N 1.30 -1.33 -1.00
O -0.11 -1.61 -0.01
H -1.98 -1.08 -1.35
H -1.42 -0.53 0.93
H -0.10 1.41 -0.79
H -0.41 1.57 0.94
H 1.96 0.85 1.37

12
product, -83 kcal/mol relative to the reactant
O -1.83 -1.75 -1.48
C -2.26 -1.88 -0.22
C 1.29 2.24 0.60
C 1.80 1.02 0.50
C 1.27 0.07 -0.43
N 0.83 -0.70 -1.19
O -1.57 -1.94 0.75
H -0.87 -1.63 -1.46
H -3.36 -1.91 -0.19
H 0.47 2.57 -0.02
H 1.69 2.94 1.32
H 2.61 0.67 1.11

Bond lengths, start to saddle to product (Å; atoms in order): C2–C3 1.57, 1.61, 5.50; N6–O7 1.54, 1.75, 3.33